Calculated reaction energies (electronic energies, gas phase; products apart; closed-shell steps only; ±0.6 kcal/mol)

CNC(C)(C)CC(C)F
1. C/C=C/C(C)(C)NC.F; ΔE = 14.5 kcal/mol  (loss of hydrogen fluoride)
2. C=CCC(C)(C)NC.F; ΔE = 16.4 kcal/mol  (loss of hydrogen fluoride)
3. C=C(C)CC(C)F.CN; ΔE = 18.8 kcal/mol  (loss of methylamine)
4. CC(C)F.CN=C(C)C; ΔE = 13.3 kcal/mol